Calculated relative energies of isomers, kJ/mol (gas phase, electronic energies; best shapes found)

| isomer | energy |
|---|---|
| C/C=C1/CCC(C)P1C | 0 |
| C=CCC/C(CC)=P/C | 104 ± 3 |
| CC[C@@]12CC[C@]1(C)P2C | 104 ± 3 |

---

| isomer | energy |
|---|---|
| CSCC(=[NH2+])c1ccccc1 | 0 |
| C/[S+]=C\C(N)=C1C=CCC=C1 | 129 ± 4 |
| CSCC(=N)C1=C[CH+]C=CC1 | 206 ± 3 |
| C=[S+]C/C(N)=C1\C=CC=CC1 | 240 ± 3 |

---

| isomer | energy |
|---|---|
| COC=[NH2+] | 0 |
| [NH2+]=CCO | 5 ± 1 |
| [NH3+]/C=C/O | 48 ± 1 |
| C=[NH+]CO | 49 ± 1 |
| OC1C[NH2+]1 | 73 ± 1 |
| [NH3+]C1CO1 | 114 ± 1 |
| NCC=[OH+] | 130 ± 1 |
| N=CC[OH2+] | 205 ± 1 |
| N[C]C[OH2+] | 256 ± 1 |

---

| isomer | energy |
|---|---|
| CC#COCC(=O)CC | 0 |
| C=C[C@@]12OC[C@]1(CC)O2 | 11 ± 2 |
| C=C=C1OCC1(O)CC | 22 ± 2 |